Easiest reactions found, calculated (electronic energies, gas phase; products apart; closed-shell steps only; machine-learned potential)

# NCCSSCC1CC1
→ C=CCCSSCCN: activation energy 250 ± 9 kJ/mol   ΔE -19 ± 3 kJ/mol
→ CC(N)S(=S)CC1CC1: activation energy 277 ± 3 kJ/mol   ΔE 29 ± 3 kJ/mol
→ C=C(C)CSSCCN: activation energy 294 ± 9 kJ/mol   ΔE -41 ± 3 kJ/mol
→ NCC=S.SCC1CC1: activation energy 301 ± 3 kJ/mol   ΔE 119 ± 3 kJ/mol
→ NCCS.S=CC1CC1: activation energy 307 ± 3 kJ/mol   ΔE 102 ± 3 kJ/mol
→ CCCCSS/C=C/N: activation energy 336 ± 9 kJ/mol   ΔE -55 ± 3 kJ/mol
→ C=N.CSSCC1CC1: activation energy 439 ± 3 kJ/mol   ΔE 94 ± 3 kJ/mol

---

# NOC(O)F
→ F.NOC=O: activation energy 160 ± 1 kJ/mol   ΔE 15 ± 2 kJ/mol  (loss of hydrogen fluoride)
→ NO.O=CF: activation energy 210 ± 2 kJ/mol   ΔE 51 ± 1 kJ/mol
→ NF.O=CO: activation energy 352 ± 2 kJ/mol   ΔE 73 ± 1 kJ/mol  (loss of formic acid)
→ NOC(=O)F.[H][H]: activation energy 363 ± 2 kJ/mol   ΔE 76 ± 1 kJ/mol  (loss of hydrogen)

---

# N/C(F)=C\N=O
→ N=C(F)/C=N\O: activation energy 5 ± 2 kJ/mol   ΔE -46 ± 2 kJ/mol  ([1,5] hydrogen shift)
→ NC(F)=C=NO: activation energy 235 ± 2 kJ/mol   ΔE 87 ± 2 kJ/mol  ([1,3] hydrogen shift)
→ NC(F)C#[N+][O-]: activation energy 299 ± 2 kJ/mol   ΔE 31 ± 2 kJ/mol  ([1,2] hydrogen shift)

---

# CON(CF)C(C)=O
→ C/C(O)=N\CF.C=O: activation energy 218 ± 2 kJ/mol   ΔE -51 ± 2 kJ/mol  (loss of formaldehyde)
→ C=NOC.CC(=O)F: activation energy 227 ± 2 kJ/mol   ΔE 39 ± 2 kJ/mol
→ C=C(O)N(CF)OC: activation energy 289 ± 2 kJ/mol   ΔE 97 ± 2 kJ/mol  ([1,3] hydrogen shift)